CC(=O)/C=C/CCl with 5 partners: lowest calculated barriers found (electronic energies, gas phase; relative to separate molecules; closed-shell steps only; ±0.03 eV)

| partner | products | barrier (eV) | reaction energy (eV) |
|---|---|---|---|
| methanol | COC(CCl)CC(C)=O | 1.76 | -0.74 |
| methyl vinyl ether | CO[C@H]1COC(C)=C[C@@H]1CCl | 1.35 | -1.07 |
| hydroxyborane | CC(=O)CC(BO)CCl | 0.72 | -1.51 |
| performic acid | CC(=O)[C@H](O)[C@H](CCl)OC=O | 1.24 | -3.35 |
| ethanol | CCOC(CCCl)C(C)=O | 2.39 | -0.71 |